Computed barriers and reaction energies (gas phase, electronic energies; reactants and products apart)

C[N:2](CC[OH:3])[C:1](=O)Cc1ccc(F)cc1 → C[NH:2]CC[O:3][C:1](=O)Cc1ccc(F)cc1 (rearrangement): broken C1-N2, O3-H4; formed C1-O3, N2-H4; barrier 48.2 ± 1.1 kcal/mol, energy change 2.5 ± 1.1 kcal/mol

---

COc1ccc(C[S:1](=O)(Cl)=[O:2])cc1.[SiH4:3] → COc1ccc(C[SH:1](=O)(Cl)[O:2][SiH3:3])cc1 (addition): broken Si3-H4; formed S1-H4, O2-Si3; barrier 43.2 ± 1.0 kcal/mol, energy change 14.2 ± 1.0 kcal/mol

---

O=S1(=[O:2])CCC=[C:1]1[B:3](O)O → O=S1([O:2][B:3](O)O)=[C:1]=CCC1 ([1,3] shift of a group): broken C1-B3; formed O2-B3; barrier 47.2 ± 0.7 kcal/mol, energy change 39.5 ± 0.7 kcal/mol

O=S1(=[O:2])C[CH2:1]C=C1B(O)O → O=S1([OH:2])=C(B(O)O)C=[CH:1]C1 ([1,5] hydrogen shift): broken C1-H3; formed O2-H3; barrier 58.5 ± 0.7 kcal/mol, energy change 37.9 ± 0.7 kcal/mol

O=S1(=O)CCC=[C:1]1[B:2](O)[OH:3] → O=S1(=O)CCC=[CH:1]1.O[B:2]=[O:3] (fragmentation): broken C1-B2, O3-H4; formed C1-H4; barrier 66.3 ± 0.7 kcal/mol, energy change 35.0 ± 0.7 kcal/mol

O=S1(=[O:2])C(B(O)O)=CC[CH2:1]1 → O=S1([OH:2])=[CH:1]CC=C1B(O)O ([1,3] hydrogen shift): broken C1-H3; formed O2-H3; barrier 66.8 ± 0.7 kcal/mol, energy change 44.4 ± 0.7 kcal/mol

O=[S:4]1(=[O:5])[CH2:1][CH2:2]C=[C:3]1B(O)O → O=[S:4]1[C:3](/C=[CH:2]\[CH3:1])(B(O)O)[O:5]1 (rearrangement): broken C1-S4, C2-H6; formed C1-H6, C3-O5; barrier 91.1 ± 0.7 kcal/mol, energy change 29.6 ± 0.7 kcal/mol

---

C1=C(N(C=[CH2:1])[OH:2])NCC1 → C1=C(/[N+](=C/[CH3:1])[O-:2])NCC1 ([1,4] hydrogen shift): broken O2-H3; formed C1-H3; barrier 31.0 ± 0.6 kcal/mol, energy change -4.9 ± 0.6 kcal/mol

ON(C1=CCC[NH:3]1)[CH:2]=[CH2:1] → ON1C2=CCC[N:3]2[CH2:1][CH2:2]1 (rearrangement): broken N3-H4; formed C1-N3, C2-H4; barrier 71.9 ± 2.1 kcal/mol, energy change -8.4 ± 0.6 kcal/mol